Loss of ethane: 10 computed examples (gas phase, no zero-point energy; products apart; closed-shell steps only)

reaction energy, barrier in kcal/mol
CCOC(N)N(O)CC | CC.CCOC(N)N=O | 26.8 ± 0.6 | 114.8 ± 0.6
CCC(C)(CCO)NC | C=C(CCO)NC.CC | 17.3 ± 0.6 | 104.4 ± 2.1
C#CN(C)C(O)CC | C#CN(C)C=O.CC | 2.1 ± 0.6 | 86.0 ± 0.6
C=C(C)/C(C)=N/C(C)(F)CC | C=C(C)C(=C)/N=C(/C)F.CC | 20.0 ± 0.8 | 80.0 ± 0.8
C=NC(C)(CC)NPC | C=N/C(C)=N\PC.CC | 12.9 ± 0.6 | 100.3 ± 0.6
CCC1(/C=C(/NC)NO)OS1 | CC.CNC(/C=C1/OS1)=N\O | 23.9 ± 0.8 | 70.4 ± 0.8
C=C(Cl)C(C)(C)C(=N)CC | C=C(Cl)C(C)(C)C#N.CC | 5.6 ± 0.7 | 99.9 ± 0.8
CCC/C(=C\NC)C(C)CC | C=C(/C=N/C)C(C)CC.CC | 15.8 ± 0.8 | 68.8 ± 0.8
C=C(N)C(C)(C)C(O)(Br)CC | C=C(N)C(C)(C)C(=O)Br.CC | 6.1 ± 0.8 | 88.0 ± 0.8
CCC(C)(CCO)NC | CC.CN/C(C)=C\CO | 20.6 ± 0.6 | 104.6 ± 0.6